Computed reactions and their energies (gas phase, no zero-point energy; products apart; closed-shell steps only; ±0.7 kcal/mol)

Cc1ccc(-c2ccc([NH2:2])[nH:1]2)cc1>>Cc1ccc(-c2ccc([NH3+:2])[n-:1]2)cc1
broken N1–H3; formed N2–H3
ΔE +35.3 kcal/mol

Cc1ccc(-c2ccc([NH2:2])[nH:1]2)cc1>>Cc1ccc([C-]2C=CC(=[NH:2])[NH2+:1]2)cc1
broken N2–H3; formed N1–H3
ΔE +46.0 kcal/mol

CP(C)[c:2]1ccc(C=O)[nH:1]1>>CP(C)[CH:2]1C=CC(C=O)=[N:1]1
broken N1–H3; formed C2–H3
ΔE +19.5 kcal/mol

CP(C)c1cc[c:1](C=O)[nH:2]1>>CP(C)C1=[N:2][CH:1](C=O)C=C1
broken N2–H3; formed C1–H3
ΔE +24.5 kcal/mol

O=[N+](c1ccc(Br)[nH:1]1)[O-:2]>>[O-]/[N+](=C1\C=CC(Br)=[N:1]1)[OH:2]
broken N1–H3; formed O2–H3
ΔE +13.9 kcal/mol

O=[N+](c1[nH]c(Br)c[cH:1]1)[O-:2]>>[O-][N+]1=C2NC(Br)=C[CH:1]2[O:2]1
formed C1–O2
ΔE +56.9 kcal/mol

O=[N+:2]([c:1]1ccc(Br)[nH]1)[O-:3]>>O=[N:2][O:3][c:1]1ccc(Br)[nH]1
broken C1–N2; formed C1–O3
ΔE +6.0 kcal/mol

O=[N+](c1cc[c:1](Br)[nH]1)[O-:2]>>[O-][N+]1=C2C=C[C:1](Br)(N2)[O:2]1
formed C1–O2
ΔE +86.3 kcal/mol

CS(=O)(=O)c1cc[c:1]([CH2:2][OH:3])[nH]1>>CS(=O)(=O)c1cc[cH:1][nH]1.[CH2:2]=[O:3]
broken C1–C2, O3–H4; formed C1–H4
ΔE +20.9 kcal/mol

c1ccc(-c2cc[cH:1][nH:2]2)cc1>>C1=C[CH2:1][N:2]=C1c1ccccc1
broken N2–H3; formed C1–H3
ΔE +12.9 kcal/mol

O=C(O)Cc1cc[c:1](CCO)[nH:2]1>>O=C(O)CC1=[N:2][CH:1](CCO)C=C1
broken N2–H3; formed C1–H3
ΔE +15.0 kcal/mol

O=C(O)Cc1c[cH:1][c:2](CC[OH:3])[nH]1>>O=C(O)CC1=C[C@H:1]2[C@@H:2](CC[O:3]2)N1
broken O3–H4; formed C1–O3, C2–H4
ΔE +32.0 kcal/mol

O=C(O)Cc1ccc([CH2:1][CH2:2][OH:3])[nH]1>>O=C(O)Cc1ccc([CH3:1])[nH]1.[CH2:2]=[O:3]
broken C1–C2, O3–H4; formed C1–H4
ΔE +19.4 kcal/mol

C=C(C)[c:2]1ccc(N(C)C)[nH:1]1>>C=C(C)[CH:2]1C=CC(N(C)C)=[N:1]1
broken N1–H3; formed C2–H3
ΔE +9.9 kcal/mol

C=C(C)c1ccc([N:2](C)C)[nH:1]1>>C=C(C)c1ccc([NH+:2](C)C)[n-:1]1
broken N1–H3; formed N2–H3
ΔE +27.8 kcal/mol

N#Cc1cc[c:2](CN)[nH:1]1>>N#CC1=[N:1][CH:2](CN)C=C1
broken N1–H3; formed C2–H3
ΔE +20.3 kcal/mol

N#C[c:1]1ccc(CN)[nH:2]1>>N#C[CH:1]1C=CC(CN)=[N:2]1
broken N2–H3; formed C1–H3
ΔE +20.4 kcal/mol

NCc1ccc(C#[N:2])[nH:1]1>>NCC1=[N:1]C(=C=[NH:2])C=C1
broken N1–H3; formed N2–H3
ΔE +34.6 kcal/mol

N#C[c:1]1cc[c:2](C[NH2:3])[nH]1>>N#C[C@@H:1]1C=C[C@:2]2(C[NH:3]2)N1
broken N3–H4; formed C1–H4, C2–N3
ΔE +43.0 kcal/mol

N#Cc1cc[c:1]([CH2:2][NH2:3])[nH]1>>N#Cc1cc[cH:1][nH]1.[CH2:2]=[NH:3]
broken C1–C2, N3–H4; formed C1–H4
ΔE +26.1 kcal/mol

C=CCc1cc[c:1](C2CC2)[nH:2]1>>C=CCC1=[N:2][CH:1](C2CC2)C=C1
broken N2–H3; formed C1–H3
ΔE +14.5 kcal/mol

C=CCc1ccc([CH:1]2[CH2:2][CH2:3]2)[nH]1>>C=CCc1ccc([CH2:1][CH:2]=[CH2:3])[nH]1
broken C1–C3, C2–H4; formed C1–H4
ΔE -5.8 kcal/mol

c1c(C2CC2)[nH:2]c(C[CH:3]=[CH2:4])[cH:1]1>>C1=C(C2CC2)[N:2]=C2C[CH2:3][CH2:4][CH:1]12
broken N2–H5; formed C1–C4, C3–H5
ΔE +3.1 kcal/mol

C=C[CH2:2]c1cc[c:1](C2CC2)[nH]1>>C=C/[CH:2]=C1\C=C[CH:1](C2CC2)N1
broken C2–H3; formed C1–H3
ΔE +15.8 kcal/mol

O=[C:2](Cc1ccc(C2CCC2)[nH:1]1)[CH3:3]>>O=[C:2]1CC2=CC=C(C3CCC3)[N:1]21.[CH4:3]
broken N1–H4, C2–C3; formed N1–C2, C3–H4
ΔE +30.1 kcal/mol

CC(=O)Oc1cc[c:2](Br)[nH:1]1>>CC(=O)OC1=[N:1][CH:2](Br)C=C1
broken N1–H3; formed C2–H3
ΔE +8.4 kcal/mol

CC(=O)O[c:1]1ccc(Br)[nH:2]1>>CC(=O)O[CH:1]1C=CC(Br)=[N:2]1
broken N2–H3; formed C1–H3
ΔE +11.2 kcal/mol

O=[C:3]([O:2]c1[nH]c(Br)c[cH:1]1)[CH3:4]>>BrC1=C[CH2:1]C(=[O:2])N1.O=[C:3]=[CH2:4]
broken O2–C3, C4–H5; formed C1–H5
ΔE +28.1 kcal/mol

CC(=O)[O:2]c1ccc(Br)[nH:1]1>>CC(=O)[OH+:2]c1ccc(Br)[n-:1]1
broken N1–H3; formed O2–H3
ΔE +62.0 kcal/mol

Brc1ccc(OC([CH3:1])=[O:2])[nH]1>>Brc1ccc(OC(=[CH2:1])[OH:2])[nH]1
broken C1–H3; formed O2–H3
ΔE +27.9 kcal/mol

COc1ccc([CH2:2][Cl:3])[nH:1]1>>COC1=[N:1]C(=[CH2:2])C=C1.[ClH:3]
broken N1–H4, C2–Cl3; formed Cl3–H4
ΔE +15.4 kcal/mol

COc1cc[c:2](CCl)[nH:1]1>>COC1=[N:1][CH:2](CCl)C=C1
broken N1–H3; formed C2–H3
ΔE +4.8 kcal/mol

CO[c:1]1ccc(CCl)[nH:2]1>>CO[CH:1]1C=CC(CCl)=[N:2]1
broken N2–H3; formed C1–H3
ΔE +16.4 kcal/mol

ClC[c:2]1cc[c:1](O[CH3:3])[nH]1>>ClC[C@H:2]1C=C[C@:1]2(N1)O[CH2:3]2
broken C3–H4; formed C1–C3, C2–H4
ΔE +24.6 kcal/mol